Loss of ethanol: 6 computed examples (gas phase, electronic energies; closed-shell steps only; ±0.03 eV)

(barrier; eV)
- CCOCNC(=O)C(F)OC → C=NC(=O)C(F)OC.CCO: 2.43
- C=C=C(Br)C(P)(Cl)OCC → C=C=C(Br)C(=P)Cl.CCO: 2.46
- C=CCN(C=C)OCC → C=C/C=N/C=C.CCO: 2.57
- C=CCN(C=C)OCC → C=C/C=N\C=C.CCO: 2.58
- CCON(C)BCO → C=NBCO.CCO: 3.04
- CCOCC(C)N → C=C(C)N.CCO: 3.34